Calculated reaction energies (electronic energies, gas phase; products apart; ±0.4 kcal/mol)

reaction, reaction energy (kcal/mol)
CBC1CCC1>>CB1CCCC1  -31.2
CBC1CCC1>>BC.C1=CCC1  37.0